Calculated reactions, lowest barriers found (gas phase, electronic energies; reactants and products apart; closed-shell steps only; machine-learned potential)

reaction, barrier, reaction energy (kJ/mol)
COC(F)=C=C(C)S>>CO/C(F)=C\C(C)=S  163 ± 2  -89 ± 2
COC(F)=C=C(C)S>>CO/C(F)=C/C(C)=S  166 ± 2  -88 ± 2
COC(F)=C=C(C)S>>COC#CC(C)=S.F  178 ± 2  70 ± 2
COC(F)=C=C(C)S>>CC(=S)C#CF.CO  210 ± 2  146 ± 2
COC(F)=C=C(C)S>>C/C(S)=C(/C)C(=O)F  250 ± 2  -216 ± 2
COC(F)=C=C(C)S>>C=O.CC(S)C#CF  267 ± 2  144 ± 2
C=C1CC1(C)Cl.C=C=C/C=C/C>>C=C1C=C[C@H](C)C[C@]12C[C@]2(C)Cl  93 ± 4  -291 ± 4
C=C1CC1(C)Cl.C=C=C/C=C/C>>C=C1[C@H](/C=C/C)C[C@@]12C[C@@]2(C)Cl  164 ± 4  -172 ± 4
C=C1CC1(C)Cl.C=C=C/C=C/C>>C=C=C[C@H](C=C)[C@@]1(C)C[C@@]1(C)Cl  165 ± 4  -126 ± 4
C=C1CC1(C)Cl.C=C=C/C=C/C>>C=C=C[C@H](CC)CC1=C[C@@]1(C)Cl  187 ± 4  -62 ± 4
CN/C(=C(\C)CO)N(C)N>>C/N=C(/C(C)CO)N(C)N  221 ± 3  -41 ± 3
CN/C(=C(\C)CO)N(C)N>>C/C=C(\NC)N(C)N.C=O  345 ± 3  76 ± 3
C[C@H]1C(=S)COC[C@H]1C>>C=C(S)[C@H](C)[C@H](C)C=O  237 ± 3  14 ± 3
C[C@H]1C(=S)COC[C@H]1C>>C[C@H]1C(S)=COC[C@H]1C  247 ± 3  -11 ± 3
C[C@H]1C(=S)COC[C@H]1C>>C/C=C(/C)COCC=S  261 ± 3  104 ± 3
C[C@H]1C(=S)COC[C@H]1C>>C[C@@H]1COC[C@]2(S)C[C@H]12  292 ± 3  43 ± 3
C[C@H]1C(=S)COC[C@H]1C>>C/C=C1/COCC(C)S1  298 ± 9  4 ± 3
C[C@H]1C(=S)COC[C@H]1C>>C=C(C)C(C)C(=S)CO  339 ± 3  44 ± 3
C=CC(Br)(C=O)CF>>FCC1=CCOC1Br  173 ± 2  -27 ± 2
C=CC(Br)(C=O)CF>>C=CC(F)(C=O)CBr  232 ± 2  -9 ± 2
C=CC(Br)(C=O)CF>>C#C.O/C=C(\Br)CF  315 ± 2  178 ± 2
C=CC(Br)(C=O)CF>>F[C@H]1OC[C@H]2C[C@]21Br  334 ± 2  -2 ± 2
CN[C@H]1[SiH2]ON[C@@H]1Br>>Br.CNC1C=NO[SiH2]1  99 ± 2  51 ± 2
CN[C@H]1[SiH2]ON[C@@H]1Br>>Br.CNC1=CNO[SiH2]1  117 ± 2  61 ± 2
CN[C@H]1[SiH2]ON[C@@H]1Br>>CNC([SiH2]O)C(=N)Br  254 ± 2  -182 ± 2
CN[C@H]1[SiH2]ON[C@@H]1Br>>CN[C@@H]1[C@@H](Br)N[Si@@H]1O  256 ± 9  -252 ± 2